Calculated start, saddle point and product (gas phase, no zero-point energy; ±0.6 kcal/mol)

C=C(C)P(CCl)C(C)O → CC(C)=PCCl.CC=O (loss of acetaldehyde)

Start (Å)
C -1.0 -0.8 2.1
C -0.6 0.1 1.2
C 0.4 1.2 1.6
P -1.3 0.0 -0.4
C -0.8 1.7 -1.1
Cl -1.1 1.7 -2.9
C -0.1 -1.1 -1.3
C 1.4 -0.7 -1.3
O -0.2 -2.4 -0.6
H -1.8 -1.5 1.8
H -0.6 -0.9 3.1
H -0.1 2.2 1.5
H 1.3 1.2 1.0
H 0.7 1.1 2.7
H 0.2 1.9 -1.0
H -1.4 2.5 -0.7
H -0.5 -1.3 -2.3
H 1.9 -1.4 -1.8
H 1.8 -0.5 -0.3
H 1.5 0.3 -1.9
H 0.0 -2.3 0.3

Saddle point (Å), 36.8 kcal/mol above the start
C -1.0 -1.1 1.8
C -0.8 0.2 1.2
C 0.1 1.2 1.9
P -1.3 0.3 -0.5
C -0.4 1.9 -1.0
Cl -0.8 2.2 -2.7
C 0.1 -1.5 -1.1
C 1.2 -0.8 -1.8
O 0.3 -2.2 -0.1
H -1.9 -1.6 1.5
H -0.7 -1.2 2.8
H -0.3 2.2 1.8
H 1.1 1.2 1.4
H 0.3 0.9 2.9
H 0.7 1.8 -0.9
H -0.7 2.7 -0.4
H -0.7 -1.9 -1.8
H 1.8 -1.5 -2.3
H 1.8 -0.2 -1.1
H 0.8 -0.1 -2.6
H -0.2 -1.7 1.0

Product (Å), 7.1 kcal/mol from the start
C -1.4 -1.2 1.7
C -0.9 0.1 1.1
C 0.3 0.6 1.7
P -1.8 0.7 -0.2
C -0.9 2.2 -0.8
Cl -1.1 2.4 -2.5
C 0.9 -1.6 -1.2
C 1.5 -0.5 -2.0
O 1.3 -2.0 -0.1
H -2.3 -1.6 1.2
H -1.6 -1.0 2.8
H 0.7 1.6 1.3
H 1.1 -0.1 1.6
H 0.2 0.8 2.8
H 0.2 2.1 -0.6
H -1.2 3.1 -0.2
H 0.1 -2.1 -1.7
H 2.0 -0.9 -2.9
H 2.3 0.0 -1.4
H 0.7 0.2 -2.3
H -0.6 -2.0 1.6

Changing bonds at start, saddle and product (Å; atoms numbered as listed): P4–C7 1.88, 2.33, 3.69; O9–H21 0.96, 1.31, 2.61; C1–H21 2.54, 1.28, 1.09


N=C(Cl)C=O → O=CCl.[C-]#[NH+]

Start (Å)
N 0.9 -1.2 -0.1
C -0.1 -0.4 0.2
Cl -1.6 -0.8 1.0
C -0.0 1.1 -0.2
O 0.9 1.6 -0.7
H 0.7 -2.1 0.2
H -0.9 1.7 0.1

Saddle point (Å), 41.1 kcal/mol above the start
N 0.5 -1.5 -0.6
C 0.0 -0.5 -0.4
Cl -1.1 0.2 1.8
C -0.2 1.1 0.2
O 0.9 1.6 0.4
H 0.9 -2.4 -0.7
H -1.1 1.5 -0.3

Product (Å), 14.8 kcal/mol from the start
N 0.4 -2.1 -1.1
C -0.1 -1.1 -1.1
Cl -1.0 0.9 2.2
C -0.2 1.6 0.8
O 0.8 2.2 0.9
H 0.9 -3.0 -1.2
H -0.8 1.4 -0.1

Bond lengths, start to saddle to product (Å; atoms in order): C2–Cl3 1.76, 2.58, 3.95; C2–C4 1.52, 1.67, 3.29; Cl3–C4 2.72, 2.05, 1.77


CNC(=O)Cc1ccc(N)cc1 → C/N=C(/O)Cc1ccc(N)cc1 ([1,3] hydrogen shift)

Start (Å)
C 1.4 -1.2 0.9
C 0.4 -1.8 1.8
O 0.5 -1.7 3.0
N -0.6 -2.6 1.2
C -0.9 -2.6 -0.2
C 0.8 0.1 0.2
C 0.2 1.1 1.0
C -0.3 2.2 0.5
C -0.2 2.4 -0.9
N -0.7 3.6 -1.5
C 0.3 1.4 -1.7
C 0.9 0.3 -1.1
H 2.3 -0.9 1.5
H 1.7 -1.9 0.1
H -1.3 -2.9 1.9
H -1.7 -3.4 -0.3
H 0.0 -3.0 -0.7
H -1.2 -1.7 -0.6
H 0.2 0.9 2.1
H -0.7 3.0 1.1
H -1.0 3.5 -2.4
H -1.4 4.1 -0.9
H 0.4 1.6 -2.8
H 1.3 -0.5 -1.8

Saddle point (Å), 43.3 kcal/mol above the start
C 1.2 -1.2 0.7
C 0.0 -1.9 1.4
O -0.3 -1.6 2.6
N -0.8 -2.8 1.0
C -0.9 -3.4 -0.3
C 0.7 0.2 0.2
C 0.4 1.2 1.1
C 0.0 2.4 0.6
C -0.0 2.7 -0.7
N -0.4 4.0 -1.2
C 0.3 1.7 -1.6
C 0.7 0.5 -1.2
H 2.0 -1.1 1.4
H 1.5 -1.8 -0.1
H -1.2 -2.5 2.2
H -1.0 -4.5 -0.2
H 0.0 -3.2 -0.9
H -1.7 -3.0 -0.9
H 0.4 1.0 2.1
H -0.3 3.2 1.3
H -0.7 4.0 -2.1
H -0.9 4.5 -0.6
H 0.3 1.9 -2.7
H 1.0 -0.3 -1.9

Product (Å), 11.4 kcal/mol from the start
C 1.1 -1.2 0.8
C -0.0 -2.0 1.4
O -0.2 -1.6 2.7
N -0.9 -2.8 0.9
C -0.7 -3.1 -0.5
C 0.7 0.1 0.3
C 0.4 1.2 1.1
C -0.0 2.4 0.6
C -0.1 2.6 -0.8
N -0.4 3.9 -1.3
C 0.3 1.6 -1.6
C 0.6 0.3 -1.1
H 1.9 -1.1 1.6
H 1.6 -1.8 0.0
H -1.0 -2.1 3.0
H -0.8 -4.2 -0.6
H 0.2 -2.8 -1.0
H -1.6 -2.7 -1.1
H 0.4 1.0 2.2
H -0.2 3.2 1.3
H -0.8 3.9 -2.2
H -1.0 4.4 -0.7
H 0.2 1.7 -2.7
H 0.9 -0.5 -1.8

Bond lengths, start to saddle to product (Å; atoms in order): N4–H15 1.01, 1.33, 2.23; O3–H15 2.40, 1.32, 0.97